Computed reactions, easiest found (gas phase, electronic energies; relative to separate molecules; products apart, ions in contact; closed-shell steps only; machine-learned potential)

Reactions of FC(F)(F)c1cccnc1

| product | reaction energy (kJ/mol) | barrier (kJ/mol) | kind |
|---|---|---|---|
| FC(F)=C1C=CC=NC1F | +176 ± 3 | 340 ± 3 | [1,3] shift of a group |
| FC(F)=C1C=CC(F)N=C1 | +167 ± 3 | 423 ± 3 | [1,5] shift of a group |

* * *

Reactions of BC(F)C(C)(C)OC

| product | reaction energy (kJ/mol) | barrier (kJ/mol) | kind |
|---|---|---|---|
| C[O+]1[BH2-]C(F)C1(C)C | -29 ± 2 | 21 ± 2 | ring closure (ring of 4) |
| COC(C)(C)CBF | -233 ± 2 | 93 ± 2 |  |
| CC1(C)CBCO1.F | -77 ± 2 | 211 ± 2 | loss of hydrogen fluoride |
| B=CC(C)(C)OC.F | +102 ± 2 | 302 ± 2 | loss of hydrogen fluoride |

* * *

Reactions of S/N=C1\CCNC1

| product | reaction energy (kJ/mol) | barrier (kJ/mol) | kind |
|---|---|---|---|
| [S-]/[NH+]=C1\CCNC1 | +22 ± 2 | 202 ± 2 | [1,2] hydrogen shift |
| CCNCC#[N+][S-] | +76 ± 2 | 279 ± 2 |  |
| SNC1=CNCC1 | +33 ± 2 | 312 ± 2 | [1,3] hydrogen shift |
| SNC12CCN1C2 | +152 ± 2 | 383 ± 2 |  |

* * *

Reactions of BO.COC(=O)C1=CCC1

| product | reaction energy (kJ/mol) | barrier (kJ/mol) | kind |
|---|---|---|---|
| COC(OBO)=C1CCC1 | -147 ± 3 | 69 ± 3 | addition |
| BOC(O)(OC)C1=CCC1 | +30 ± 3 | 159 ± 3 | addition |
| BOC(=O)C1=CCC1.CO | +48 ± 3 | 190 ± 3 |  |
| BO[C@@H]1CC[C@H]1C(=O)OC | -81 ± 3 | 214 ± 3 | addition |
| BOC1(C(=O)OC)CCC1 | -70 ± 3 | 224 ± 3 | addition |
| C.O=C(OBO)C1=CCC1 | -214 ± 3 | 260 ± 3 |  |

* * *

Reactions of CC/C(=C/C=N)ON

| product | reaction energy (kJ/mol) | barrier (kJ/mol) | kind |
|---|---|---|---|
| CCC(=C=CN)ON | +72 ± 2 | 283 ± 2 | [1,3] hydrogen shift |

* * *

Reactions of Nc1cccnc1O[N+](=O)[O-]

| product | reaction energy (kJ/mol) | barrier (kJ/mol) | kind |
|---|---|---|---|
| O=N[O-].[NH2+]=C1C=CC=NC1=O | +40 ± 9 | 42 ± 9 | dissociation |